Computed reactions, easiest found (gas phase, electronic energies; relative to separate molecules; products apart, ions in contact; closed-shell steps only)

From C=C(Cl)C(=O)F

| product | barrier (kcal/mol) | reaction energy (kcal/mol) |
|---|---|---|
| FC1=C(Cl)CO1 | 65.8 ± 0.4 | 42.4 ± 0.4 |
| O=C=C(Cl)CF | 68.2 ± 0.4 | 23.9 ± 0.4 |
| O=C1CC1(F)Cl | 79.3 ± 0.4 | 44.5 ± 0.4 |
| OC1(F)C=C1Cl | 79.7 ± 0.4 | 49.1 ± 0.4 |
| C#CC(=O)F.Cl | 87.1 ± 0.4 | 34.4 ± 0.4 |
| C=C(F)C(=O)Cl | 88.3 ± 0.5 | 7.8 ± 0.4 |


From CC/C=C(/CC)C(C)CC

| product | barrier (kcal/mol) | reaction energy (kcal/mol) |
|---|---|---|
| C.C=C/C(CC)=C(/C)CC | 82.1 ± 2.0 | 16.9 ± 0.4 |


From CS/C=C/C(=O)OC[Si](C)(C)C

| product | barrier (kcal/mol) | reaction energy (kcal/mol) |
|---|---|---|
| CS/C=C/C1(O)C[Si](C)(C)CO1 | 83.4 ± 0.8 | 14.3 ± 0.8 |
| CS/C=C/[C]O.C[Si](C)(C)C=O | 104.2 ± 0.8 | 86.9 ± 0.8 |


From CN(C=N)C(C)(N)S

| product | barrier (kcal/mol) | reaction energy (kcal/mol) |
|---|---|---|
| CN(C=[NH2+])C(C)(N)[S-] | 9.6 ± 0.6 | 5.6 ± 0.6 |
| CC(=N)N(C)C=N.S | 26.0 ± 0.6 | 6.0 ± 0.6 |
| C/N=C/N.CC(=N)S | 30.5 ± 0.6 | 10.6 ± 0.6 |
| CN(C=N)C(C)([NH3+])[S-] | 33.1 ± 0.6 | 10.8 ± 0.6 |


From CCCCCC(C)C(=N)N

| product | barrier (kcal/mol) | reaction energy (kcal/mol) |
|---|---|---|
| CCCCCC(C)C#N.N | 66.0 ± 0.7 | 7.7 ± 0.7 |
| C.C=CCCC(C)C(=N)N | 96.8 ± 2.1 | 21.2 ± 0.7 |
| CCCCCCC.N#CN | 106.5 ± 0.7 | 20.1 ± 0.7 |


From C[C@H]1C[C@](C)(S)CN1

| product | barrier (kcal/mol) | reaction energy (kcal/mol) |
|---|---|---|
| CC1=CC(C)NC1.S | 65.3 ± 0.6 | 19.8 ± 0.6 |
| CC1=CNC(C)C1.S | 65.3 ± 0.6 | 16.3 ± 0.6 |
| C=CCC(C)(S)CN | 68.0 ± 0.6 | 13.5 ± 0.6 |
| CNC(C)CC(C)=S | 76.1 ± 0.6 | 14.2 ± 0.6 |


From Cl/C=C1\CN1.OC1(CS)CN1

| product | barrier (kcal/mol) | reaction energy (kcal/mol) |
|---|---|---|
| ClCC1=NC1.OC1(CS)CN1 | 29.4 ± 0.8 | -4.8 ± 0.8 |
| SC[C@]1(O[C@H](Cl)[C@H]2CN2)CN1 | 60.2 ± 0.8 | -28.5 ± 0.8 |


From CN(C)/C=C/C(=O)OCCl

| product | barrier (kcal/mol) | reaction energy (kcal/mol) |
|---|---|---|
| C=O.C[N+](C)=CC=C=O.[Cl-] | 37.4 ± 0.7 | 36.4 ± 0.7 |
| CN(C)CC=C=O.O=CCl | 62.9 ± 0.7 | 34.1 ± 0.7 |
| CN(C)C=C=C(O)OCCl | 74.4 ± 0.7 | 47.6 ± 0.7 |
| CN1CC1/C=C(/O)OCCl | 112.9 ± 0.7 | 41.4 ± 0.7 |


From C=C(C)CN(C#[NH+])[BH-](C)C

| product | barrier (kcal/mol) | reaction energy (kcal/mol) |
|---|---|---|
| C=C(C)C.CB(C)N=C=N | 29.5 ± 0.7 | -30.6 ± 0.7 |
| C#CC.C=[N+](C=N)[BH-](C)C | 71.2 ± 0.7 | 35.5 ± 0.7 |


From CON=C=CC1=CC(C)C1

| product | barrier (kcal/mol) | reaction energy (kcal/mol) |
|---|---|---|
| CO/N=C1/C=C2C[C@H](C)[C@H]21 | 39.8 ± 0.7 | 13.6 ± 0.7 |


From O=C(/C=C/CO)OC[SiH3]

| product | barrier (kcal/mol) | reaction energy (kcal/mol) |
|---|---|---|
| OC/C=C/C1OC[SiH2]O1 | 51.0 ± 0.7 | -14.8 ± 0.6 |
| O=C1OC[SiH2]C1CCO | 56.2 ± 0.6 | -20.4 ± 0.6 |
| O/C(=C\C1CO1)OC[SiH3] | 59.1 ± 0.7 | 33.6 ± 0.6 |
| C=[SiH2].O=C(O)/C=C/CO | 65.3 ± 0.6 | 28.3 ± 0.6 |
| OCC/C=C1\OC[SiH2]O1 | 68.7 ± 0.6 | -18.2 ± 0.6 |
| OCC=C=C(O)OC[SiH3] | 73.5 ± 0.6 | 42.2 ± 0.6 |
| O/C=C/C=C(\O)OC[SiH3] | 74.2 ± 0.6 | 20.1 ± 0.7 |


From C=C1C(=N)CC1Cl

| product | barrier (kcal/mol) | reaction energy (kcal/mol) |
|---|---|---|
| N=C1CC=C1CCl | 55.3 ± 0.5 | 0.7 ± 0.5 |
| C=C1C=CC1=N.Cl | 60.4 ± 0.5 | 19.5 ± 0.5 |
| C=C1C(N)=CC1Cl | 82.5 ± 0.5 | 0.8 ± 0.5 |
| C=C(C#N)C(C)Cl | 82.5 ± 0.6 | -22.3 ± 0.5 |
| C=CC(Cl)CC#N | 85.3 ± 0.6 | -19.5 ± 0.5 |